Easiest reactions found, calculated (gas phase, electronic energies; reactants and products apart; closed-shell steps only)

{"reactant": "O=C1NCCNO1", "reactions_kj_mol": [{"product": "OC1=NCCNO1", "barrier": 196, "reaction_energy": 50, "error": 2, "type": "[1,3] hydrogen shift"}, {"product": "N=CCNC(=O)O", "barrier": 280, "reaction_energy": -164, "error": 9}, {"product": "O=C=NCCNO", "barrier": 298, "reaction_energy": 45, "error": 2}, {"product": "OC12NCCN1O2", "barrier": 299, "reaction_energy": 87, "error": 2}, {"product": "O=CNCCN=O", "barrier": 434, "reaction_energy": 92, "error": 9}]}

{"reactant": "FC(=S)C(=S)S.O=C1C2CCN12", "reactions_kj_mol": [{"product": "FC1=C(S)SO[C@]2(S1)[C@H]1CCN12", "barrier": 78, "reaction_energy": -29, "error": 4, "type": "[4+2] cycloaddition"}]}

{"reactant": "N#CSC1=C=C2CC2=C1", "reactions_kj_mol": [{"product": "C=C1C#CC(SC#N)=C1", "barrier": 51, "reaction_energy": -113, "error": 3, "type": "ring opening"}, {"product": "[C-]#[N+]C1=CC(=S)C#CC1", "barrier": 213, "reaction_energy": -206, "error": 3}]}

{"reactant": "CC[C@](C)([SiH3])/C(N)=N/[C@H](C)O", "reactions_kj_mol": [{"product": "CC=O.CCC(C)([SiH3])C(=N)N", "barrier": 179, "reaction_energy": 65, "error": 3, "type": "loss of acetaldehyde"}, {"product": "CC(O)N=C=N.CCC(C)[SiH3]", "barrier": 414, "reaction_energy": 108, "error": 3}]}